Isomers by computed energy, kcal/mol (gas phase, no zero-point energy; best shapes found; ±0.5 kcal/mol)

CC(=S)SCN < C1CSNCS1 < CC1SCNS1 < C[CH-][S+]1NCS1
0.0, 1.3, 1.5, 45.1

C[SiH]1C=CN=C(O)O1 < C[SiH]1OC=CN=C1O < C[Si@H]1[C@@H]2C=N[C@@]1(O)O2
0.0, 13.4, 70.7

CCC(=C=O)C(C)(C)CC < CCC(C)(C)[C@H]1C(=O)[C@@H]1C < CC=C=C(O)C(C)(C)CC < CCC(C)(C)C1=C(O)C1C
0.0, 16.4, 17.9, 36.0

C[C@H]1CN[C@](C)(CF)O1 < C/C(CF)=N/CC(C)O < C=NC(C)(CF)OCC
0.0, 8.0, 19.5

C=C(C=O)C(C)(C)C < CC(C)(C)C1CC1=O < CC(C)(C)C1=C(O)C1 < CC(C)(C)C1C=C1O
0.0, 21.0, 41.1, 42.7

CC(C)CCC=C=O < C#COCCC(C)C < CC1CC[C]OCC1
0.0, 39.1, 47.6

C=NCC(=C)C(O)Br < C=C1CN(C)OC1Br < C=NOC(Br)C(=C)C < CN1C[C@]2(Br)C[C@@H]2O1 < C=C1C[NH+](C)O[C-]1Br
0.0, 28.5, 31.3, 41.7, 90.2

CC(CN)C(=O)S < CC(CN)C(O)=S < C/C(CN)=C(/O)S < C[C@H]1CN[C@]1(O)S < C/C(C[NH3+])=C(/O)[S-]
0.0, 1.2, 12.7, 20.6, 34.1

C=C(CC)C(F)Cl < CC/C(=C\Cl)CF < CCC/C(F)=C\Cl < CC/C(Cl)=C\CF < C[C@H]1[C@@H](Cl)[C@H]1CF < CC[C@H]1[C@@H](F)[C@@H]1Cl
0.0, 1.6, 1.7, 2.0, 10.5, 12.2

C=C(C#N)/C=C/C < CCC1=C(C#N)C1 < C/C=C1/CC1=C=N < C/C=C1\CC1=C=N < CCC1=CC1=C=N
0.0, 33.5, 53.5, 53.9, 70.5